Calculated reaction path (gas phase, electronic energies; ±3 kJ/mol)

COC1=C(Cl)[C@H](C)[C@]1(C)O → C/C=C(Cl)/C(OC)=C(/C)O (ring opening)

Start (Å)
C -1.535 -0.940 2.536
O -1.062 0.200 1.819
C -0.463 -0.079 0.662
C -0.161 -1.143 -0.104
Cl -0.425 -2.837 -0.021
C 0.495 -0.341 -1.201
C 1.971 -0.582 -1.439
C 0.107 0.915 -0.324
C -0.896 1.850 -0.955
O 1.175 1.709 0.138
H -2.263 -1.487 1.940
H -0.707 -1.598 2.792
H -2.002 -0.558 3.437
H -0.052 -0.367 -2.146
H 2.119 -1.543 -1.930
H 2.528 -0.605 -0.502
H 2.394 0.196 -2.072
H -0.416 2.423 -1.747
H -1.726 1.284 -1.375
H -1.280 2.542 -0.209
H 1.789 1.146 0.616

Saddle point (Å), 155 kJ/mol above the start
C -2.098 -0.966 1.896
O -1.279 0.184 1.697
C -0.288 0.045 0.785
C 0.294 -1.056 0.212
Cl 0.686 -2.575 0.978
C 0.642 -0.719 -1.119
C 1.961 -1.028 -1.740
C 0.155 1.173 0.021
C -0.768 2.276 -0.373
O 1.447 1.633 0.093
H -2.378 -1.400 0.936
H -1.578 -1.716 2.489
H -2.981 -0.623 2.425
H -0.160 -0.401 -1.771
H 1.860 -1.536 -2.699
H 2.574 -1.640 -1.080
H 2.496 -0.090 -1.924
H -0.397 2.761 -1.273
H -1.772 1.895 -0.548
H -0.813 3.026 0.418
H 1.985 0.941 0.492

Product (Å), -16 kJ/mol from the start
C -2.278 -0.936 0.625
O -1.476 0.050 1.259
C -0.336 0.361 0.557
C 0.627 -0.724 0.314
Cl 1.006 -1.677 1.725
C 1.194 -0.991 -0.870
C 2.224 -2.028 -1.165
C -0.096 1.643 0.228
C -1.044 2.764 0.459
O 1.076 2.070 -0.325
H -2.615 -0.587 -0.354
H -1.729 -1.874 0.505
H -3.133 -1.102 1.272
H 0.842 -0.384 -1.698
H 1.833 -2.756 -1.877
H 2.533 -2.553 -0.267
H 3.102 -1.573 -1.625
H -1.213 3.299 -0.475
H -1.986 2.394 0.847
H -0.616 3.470 1.170
H 1.675 1.318 -0.387

Changing bonds at start, saddle and product (Å; atoms numbered as listed): C6–C8 1.58, 2.26, 3.13